Computed reactions, easiest found (gas phase, electronic energies; products apart; machine-learned potential, ±1.5 kJ/mol)

Start: C=CC(O)F
* C=CC=O.F, barrier 178 kJ/mol, ΔE = 31 kJ/mol
* O/C=C/CF, barrier 249 kJ/mol, ΔE = 20 kJ/mol
* C=C=CO.F, barrier 283 kJ/mol, ΔE = 134 kJ/mol
* C[C@H]1O[C@H]1F, barrier 288 kJ/mol, ΔE = 48 kJ/mol
* OC/C=C/F, barrier 317 kJ/mol, ΔE = 39 kJ/mol
* OC/C=C\F, barrier 332 kJ/mol, ΔE = 39 kJ/mol
* C=C.O=CF, barrier 358 kJ/mol, ΔE = 37 kJ/mol